Computed reactions, easiest found (gas phase, electronic energies; products apart; closed-shell steps only; machine-learned potential)

Reactant: C=C(SC#N)C(C)N
Product: C#N.C=C([S-])C(C)=[NH2+]
Reaction energy: 94 ± 2 kJ/mol
Barrier: 227 ± 9 kJ/mol

Reactant: C=C(SC#N)C(C)N
Product: C=C1SC(=N)NC1C
Reaction energy: -65 ± 2 kJ/mol
Barrier: 228 ± 2 kJ/mol

Reactant: C=C(SC#N)C(C)N
Product: C[C@@H]1N[C@@]1(C)SC#N
Reaction energy: 28 ± 2 kJ/mol
Barrier: 321 ± 2 kJ/mol

Reactant: C=C(SC#N)C(C)N
Product: CC(N)c1c[nH+][c-]s1
Reaction energy: 26 ± 2 kJ/mol
Barrier: 326 ± 2 kJ/mol

Reactant: C=C(SC#N)C(C)N
Product: C[C@@H]1N[C@]1(C)SC#N
Reaction energy: 28 ± 2 kJ/mol
Barrier: 333 ± 2 kJ/mol

Reactant: C=C(SC#N)C(C)N
Product: C=C1SC(=N)CC1N
Reaction energy: -47 ± 2 kJ/mol
Barrier: 380 ± 2 kJ/mol

---

Reactant: C#C[C@@H](N)[C@@]1(C)CN1
Product: C=C=CN.CC1=NC1
Reaction energy: 115 ± 2 kJ/mol
Barrier: 224 ± 2 kJ/mol

Reactant: C#C[C@@H](N)[C@@]1(C)CN1
Product: C=C1CN1.C=C=CN
Reaction energy: 149 ± 2 kJ/mol
Barrier: 285 ± 2 kJ/mol

Reactant: C#C[C@@H](N)[C@@]1(C)CN1
Product: C#C.CC1(C=N)CN1
Reaction energy: 89 ± 2 kJ/mol
Barrier: 294 ± 2 kJ/mol

Reactant: C#C[C@@H](N)[C@@]1(C)CN1
Product: C#CC(N)C(=C)CN
Reaction energy: -24 ± 2 kJ/mol
Barrier: 303 ± 2 kJ/mol

Reactant: C#C[C@@H](N)[C@@]1(C)CN1
Product: C=C1[C@@H](N)[C@@]2(C)CN12
Reaction energy: -31 ± 2 kJ/mol
Barrier: 361 ± 3 kJ/mol

---

Reactant: [BH2-]1[NH2+]C12CCCCC2
Product: NBC1CCCCC1
Reaction energy: -146 ± 2 kJ/mol
Barrier: 169 ± 2 kJ/mol

Reactant: [BH2-]1[NH2+]C12CCCCC2
Product: [BH3-][NH+]=C1CCCCC1
Reaction energy: 7 ± 2 kJ/mol
Barrier: 203 ± 2 kJ/mol

Reactant: [BH2-]1[NH2+]C12CCCCC2
Product: B1NC12CCCCC2.[H][H]
Reaction energy: 136 ± 2 kJ/mol
Barrier: 211 ± 2 kJ/mol

---

Reactant: C[BH-](C)OC(C)=[N+](C)C
Product: C.CB(C)O[C]N(C)C
Reaction energy: 57 ± 3 kJ/mol
Barrier: 349 ± 3 kJ/mol